Lowest calculated barriers found (electronic energies, gas phase; reactants and products apart; closed-shell steps only; ±0.6 kcal/mol)

reaction, barrier, reaction energy (kcal/mol)
COCOCC(F)F.S>>CO.FC(F)COCS,55.6,0.3
COCOCC(F)F.S>>COCO.FC(F)CS,74.6,-8.3